Computed reactions and their energies (gas phase, no zero-point energy; relative to separate molecules; from a machine-learned potential, ±0.8 kcal/mol)

From Cc1ccc(C(C)Cl)cc1.Cl
- C[C@H](Cl)[C@@H]1C=C[C@@](C)(Cl)C=C1: ΔE = 15.1 kcal/mol  (addition)
- CC1=CC=C([C@H](C)Cl)C[C@@H]1Cl: ΔE = 11.0 kcal/mol  (addition)
- C[C@H](Cl)C1=CC[C@](C)(Cl)C=C1: ΔE = 13.5 kcal/mol  (addition)
- CC1=C[C@H](Cl)[C@@H]([C@H](C)Cl)C=C1: ΔE = 14.9 kcal/mol  (addition)
- CC1=C[C@H](Cl)[C@@H]([C@@H](C)Cl)C=C1: ΔE = 14.2 kcal/mol  (addition)
- C[C@H](Cl)[C@@]1(Cl)C=C[C@@H](C)C=C1: ΔE = 17.0 kcal/mol  (addition)
- C[C@H]1C=CC([C@H](C)Cl)=C[C@@H]1Cl: ΔE = 15.3 kcal/mol  (addition)